Isomers, calculated energies in kcal/mol (gas phase, no zero-point energy; best shapes found; ±0.6 kcal/mol)

CC(C)C(C=O)CN  0
CC(C)/C(=C/O)CN  3
CCC/C(=C/O)CN  3

---

CCC(C)(C)CC(N)=O  0
CCC(C)(C)CC(=N)O  12
CCC(C)(C)/C=C(\N)O  26